Calculated relative energies of isomers, kJ/mol (electronic energies, gas phase; best shapes found; from a machine-learned potential)

C=CC(N)NC < CN[C@H]1N[C@H]1C < C=[C-]C([NH3+])NC
0, 38 ± 2, 281 ± 2

N=C(C=O)C(N)/N=C(\O)F < N=C1CON(C(=O)F)C1N < NC1=C(N)N(C(=O)F)OC1 < N=CC(=N)CO/N=C(\O)F
0, 109 ± 3, 124 ± 3, 208 ± 3

CC(=O)C1COC(=O)O1 < Cc1oc(=O)oc1CO < C=COC(=O)OC(C)=O < C=C1OC(=O)OC1CO < C[C@]12OC[C@H]1OC(=O)O2
0, 32 ± 2, 35 ± 2, 46 ± 2, 49 ± 2

CC1(Cl)C=COC1=N < CC1=CCOC(Cl)=N1 < CC1C=COC(Cl)=N1 < C/C(=C/C=O)C(=N)Cl < C[C@]12C=CO[C@@]1(Cl)N2
0, 15 ± 2, 22 ± 2, 27 ± 2, 99 ± 2

C=C[C@H]1P2CN[C@H](CF)[C@]12C < C=C[C@H]1PCN[C@H](CF)C1=C < C=C/C=C(\C)C(CF)NC=P < C=C[C@H]1PCN2[C@H](CF)[C@]12C
0, 28 ± 3, 51 ± 3, 66 ± 3

FCC1=CCCC=N1 < C=C1C=NC(CF)C1 < FCC1CC=CC=N1 < FCC1C=CCC=N1 < FCC1=N[C@H]2C[C@H]2C1 < F/C=C1\C[C@@H]2C[C@@H]2N1 < C=C/C=N\C(=C)CF
0, 2 ± 2, 4 ± 2, 7 ± 2, 37 ± 2, 74 ± 2, 86 ± 2

CC1=N[C@@H](C)N=C(C)[C@]1(F)Cl < C=C1N[C@H](C)N=C(C)[C@@]1(F)Cl < C=C1N[C@@H](C)NC(=C)[C@]1(F)Cl < C=C(/N=C/C)C(F)(Cl)C(C)=N < C=C/N=C(/C)C(F)(Cl)C(C)=N < C=C1[N-][C@H](C)[NH+]=C(C)[C@@]1(F)Cl
0, 40 ± 3, 74 ± 3, 93 ± 3, 109 ± 3, 216 ± 3

CC[C@]12CO[C@H](OC)[C@H]1S2 < CCC1(S)C=C(OC)OC1 < CC[C@]12CO[C@](OC)(C1)S2
0, 17 ± 3, 39 ± 3